Calculated reactions, lowest barriers found (gas phase, electronic energies; relative to separate molecules; ±0.6 kcal/mol)

reactant: O=C1OCCCC1S
product: O[C@]12OCCC[C@H]1S2
barrier: 29.9 kcal/mol
reaction energy: 18.6 kcal/mol

reactant: O=C1OCCCC1S
product: O=C1SC1CCCO
barrier: 42.1 kcal/mol
reaction energy: 25.5 kcal/mol

reactant: O=C1OCCCC1S
product: OC1=C(S)CCCO1
barrier: 68.9 kcal/mol
reaction energy: 11.9 kcal/mol

reactant: O=C1OCCCC1S
product: C=CCC(S)C(=O)O
barrier: 69.3 kcal/mol
reaction energy: 4.7 kcal/mol

reactant: O=C1OCCCC1S
product: O=CCCC(S)C=O
barrier: 72.1 kcal/mol
reaction energy: 18.4 kcal/mol

reactant: O=C1OCCCC1S
product: O=C=C(S)CCCO
barrier: 73.9 kcal/mol
reaction energy: 28.8 kcal/mol


reactant: C=C(S)N=N.O=CC#CBr
product: N=NC(=S)C/C(Br)=C/C=O
barrier: 24.4 kcal/mol
reaction energy: -46.4 kcal/mol

reactant: C=C(S)N=N.O=CC#CBr
product: N/N=C1/CC(C=O)=C(Br)S1
barrier: 28.0 kcal/mol
reaction energy: -77.0 kcal/mol